Lowest calculated barriers found (electronic energies, gas phase; reactants and products apart; machine-learned potential, ±0.3 kcal/mol)

Reactions of C=CS.F

| product | barrier (kcal/mol) | reaction energy (kcal/mol) | kind |
|---|---|---|---|
| CC(F)S | 43.8 | -15.2 | addition |
| FCCS | 51.4 | -12.4 | addition |
| C=CF.S | 73.3 | 8.5 |  |